Lowest calculated barriers found (electronic energies, gas phase; relative to separate molecules; from a machine-learned potential)

# CS/C=C/C#N.P
1. CSC(P)CC#N; ΔE = -21.2 ± 0.5 kcal/mol; barrier 44.1 ± 2.1 kcal/mol  (addition)
2. CS/C=C/C(=N)P; ΔE = -5.8 ± 0.5 kcal/mol; barrier 52.8 ± 0.5 kcal/mol  (addition)
3. CSC(P)C=C=N; ΔE = 3.8 ± 0.5 kcal/mol; barrier 55.2 ± 0.5 kcal/mol  (addition)